Loss of water, calculated (electronic energies, gas phase; closed-shell steps only; machine-learned potential, ±2 kJ/mol)

(barrier; kJ/mol)
COC(CCO)C(=O)O → COC1CCOC1=O.O: 196
CC1=CC(O)(O)OCC1 → CC1=CC(=O)OCC1.O: 166
C=C(C)C(C)(O)C(O)=S → C=C(C)C1(C)OC1=S.O: 289
C[C@H]1[C@H](N)[C@H]1N(C)O → C/N=C1\[C@@H](C)[C@@H]1N.O: 290
C/C=C/C(N)(O)S → C/C=C/C(N)=S.O: 149
C#C[C@](C)(OC)[C@@](C)(N)O → C#CC(C)(OC)C(C)=N.O: 253